Calculated reactions, lowest barriers found (gas phase, no zero-point energy; products apart)

product, barrier, reaction energy (kcal/mol)

From C#C[C@@H](O)N(C)[C@H](C)P
C#C.CC(P)N(C)C=O	46.1 ± 0.6	-4.1 ± 0.6
C[C@H]1N(C)[C@H](O)[C@@H]2CP21	56.0 ± 2.1	-44.7 ± 0.6